Calculated relative energies of isomers, kcal/mol (gas phase, no zero-point energy; best shapes found; ±0.6 kcal/mol)

isomer,energy
C#C[C@@]1(OC)OB(O)C[C@H]1C,0.0
COC1=C=COB(O)CC1C,8.6
C=C=C(OC)C(C)CB1OO1,91.3
C#CC1(OC)C(C)C[B-]12O[OH+]2,132.0

isomer,energy
CCC#CC(=N)Br,0.0
N=C(Br)C=C1CC1,1.4
NC#CC1(Br)CC1,17.8
NC(Br)=C=C1CC1,25.3

isomer,energy
CCC=C=C(F)C#N,0.0
CCC#CC(F)=C=N,25.7
CCC#CC1(F)C=N1,31.9
CC=C=C=C(F)[C]N,47.8

isomer,energy
N[C@H]1C[C@H]2S[C@@]2(CCl)C1,0.0
N[C@@H]1C=C(CCl)[C@H](S)C1,3.8
S[C@@H]1C[C@@H]2N[C@@H]2[C@H]1CCl,15.0
[NH3+][C@@H]1[C-]=C(CCl)[C@H](S)C1,67.1

isomer,energy
CCCC(=S)N(C)C,0.0
CCC1(N(C)C)CS1,14.4
CCC(=S)CN(C)C,16.9
C/C=C(\CS)N(C)C,18.8
CCC(C=S)N(C)C,22.0
C/C=C(\C[S-])[NH+](C)C,50.8

isomer,energy
C[C@@H](OP)[C@@](C)(S)CBr,0.0
C[C@@H](O)[C@](S)(CP)CBr,5.8
C[C@@H](O)C[C@@](S)(Br)CP,6.7

isomer,energy
C[C@@]1(O)OS[C@@H]1N,0.0
CC(O)(C=N)OS,2.5
C[C@@]1(OS)O[C@@H]1N,14.7

isomer,energy
CN1CNSC1(C)F,0.0
C=C(F)N(C)CNS,19.7
C=C(F)SNCNC,22.9

isomer,energy
CC1=NC(C)P(C)OC1,0.0
C/C=N/C(C)=C\OPC,22.6
CPC(C)/N=C(/C)C=O,25.6
C/C(=C/O)N1C(C)P1C,27.9
CP/C(C)=[NH+]/C(C)=C\[O-],33.2

isomer,energy
O=C1CC2=NCP1CC2,0.0
O=C1C=C2CCP1CN2,0.6
C=NC(=C)CC(=O)P=C,2.1
O=C1CC2=CCP1CN2,3.3
O=C1C[C@@]23C[C@@H]2P1CN3,8.8
OC1=CC2=NCP1CC2,11.9